[1,3] shift of a group, calculated (gas phase, no zero-point energy; closed-shell steps only)

(barrier, reaction energy; kcal/mol)
CO/C(COC(F)(F)F)=N/CS(C)=O | CN(CS(C)=O)C(=O)COC(F)(F)F | 55.7 ± 1.0 | -14.9 ± 1.0
COC1=C=CNOC1 | CC1=CNOCC1=O | 44.3 ± 0.6 | -60.5 ± 0.6
CCC/N=C(\C)OC | CCCN(C)C(C)=O | 55.2 ± 0.6 | -17.0 ± 0.6
CC(=C=CCCl)CN | C=C/C(Cl)=C(\C)CN | 45.6 ± 0.6 | -13.1 ± 0.6
CCN(C#N)CBr | CCN=C=NCBr | 81.7 ± 0.5 | 5.8 ± 0.5
CB1NC=C[C@@]2(C)C[C@@H]12 | CB1N[C@@H]2C=C(C)C[C@@H]12 | 82.5 ± 0.6 | 42.5 ± 0.6
CCC=C=CSN | CC/C=C(/N)C=S | 52.9 ± 0.5 | -25.6 ± 0.5
CCC(C)(C#CF)CCl | CCC(=C=C(C)F)CCl | 80.4 ± 2.1 | -18.6 ± 0.6
C/N=C(\CN)OC | CN(C)C(=O)CN | 55.0 ± 0.5 | -19.3 ± 0.5
CO/C(C)=N/CF | C=NC(C)(F)OC | 51.5 ± 0.5 | 3.8 ± 0.5
O=C=C(Cl)OC1CO1 | O=C(Cl)C(=O)C1CO1 | 53.4 ± 2.1 | -36.0 ± 0.6
CO/C(CC(C)C)=N\CO | C=NC(O)(CC(C)C)OC | 63.5 ± 0.7 | 2.8 ± 0.7
CO/C(C[SiH3])=N/CCCl | CN(CCCl)C(=O)C[SiH3] | 55.5 ± 0.6 | -16.9 ± 0.6
CO/C(CC=O)=N/CBr | CN(CBr)C(=O)CC=O | 54.2 ± 0.6 | -18.6 ± 0.6
C=C(OCN)OCN | NCCC(=O)OCN | 44.8 ± 0.6 | -32.4 ± 0.6